Isomers, calculated energies in kJ/mol (electronic energies, gas phase; best shapes found)

COC(C)([O-])CC#N  0
COC(C)(O)[CH-]C#N  49 ± 2
[CH2-]C(O)(CC#N)OC  148 ± 2

COc1csc(C)c1  0
CC#C/C(=C\S)OC  189 ± 2
COC1=C=C(C)SC1  216 ± 2
CC#CC(C=S)OC  221 ± 2
C=C=C1[C@H](OC)[C@@H]1S  299 ± 2

C[C@H]1C(=O)CC[C@H]1S  0
C[C@]12S[C@H]1CC[C@@H]2O  32 ± 2
CC1=C(O)CCC1S  33 ± 2
CC1=CCCC1(O)S  39 ± 2
CC/C(O)=C(/C)C=S  70 ± 2
CCC(S)C(C)=C=O  94 ± 2
C/C=C(\O)C/C=C\S  115 ± 2
C[C@H]1C(=[OH+])CC[C@@H]1[S-]  238 ± 9

CC(=N)C(C)C(C)C  0
C/C(N)=C(/C)C(C)C  16 ± 2
C=C(N)C(C)C(C)C  20 ± 2
C[C@H]1C[C@](C)(N)[C@@H]1C  35 ± 2

CC/C=C/C=C=N  0
CC/C=C/C#CN  51 ± 2
NC=C=CC1CC1  83 ± 2
C[C@H]1C[C@@H]1C#CN  83 ± 2

C#Cc1cc([SiH3])c[nH]1  0
C#CC1=NCC([SiH3])=C1  71 ± 2
C#CC1C=C([SiH3])C=N1  96 ± 2

C=N/N=C/CC#N  0
C=N/N=C\CC#N  4 ± 2
N#C/C=C\CN=N  22 ± 2
N#CCC1CN=N1  42 ± 2
C=C=NN1CC=N1  251 ± 2

C=C1CCNC1=O  0
C=C1CCN=C1O  44 ± 2
CC1=C(O)N=CC1  58 ± 2
C=C=C(O)/N=C\C  228 ± 2

C[C@H]1[C@H](S)OC[C@]1(C)Br  0
CCC(C)(Br)COC=S  21 ± 3
C[C@@H](C=S)[C@@](C)(Br)CO  46 ± 3

CNC1=CCSC(F)=C1Cl  0
CNC1=CC[C@]2(F)S[C@]12Cl  2 ± 3
C=C/C(NC)=C(/Cl)C(F)=S  35 ± 3
CN/C(=C/CF)C(Cl)=C=S  97 ± 3
C=C=C(NC)/C(Cl)=C(/F)S  149 ± 3